Substituent effects on [R]C1=NOCC1, calculated (gas phase, no zero-point energy; closed-shell steps only; lowest routes found; from a machine-learned potential)

R = acetyl: CC(=O)C1=NOCC1 → C/C=C(\N=O)C(C)=O

barrier, kcal/mol
CC(=O)CC1=NOCC1 → C/C=C(/CC(C)=O)N=O: 80 ± 1
C#CCC1=NOCC1 → C#CC/C(=C/C)N=O: 80 ± 1
CC#CC1=NOCC1 → CC#C/C(=C/C)N=O: 79 ± 1
c1ccc(C2=NOCC2)cc1 → C/C=C(\N=O)c1ccccc1: 79 ± 1
CC(C)C1=NOCC1 → C/C=C(\N=O)C(C)C: 81 ± 1
FC(F)C1=NOCC1 → C/C=C(\N=O)C(F)F: 77 ± 1
CC(C)(C)C1=NOCC1 → C/C=C(\N=O)C(C)(C)C: 81 ± 1
CS(=O)C1=NOCC1 → C/C=C(\N=O)S(C)=O: 77 ± 1
C=CC1=NOCC1 → C=C/C(=C/C)N=O: 79 ± 1
OCCC1=NOCC1 → C/C=C(/CCO)N=O: 82 ± 1
c1cc(C2=NOCC2)ccn1 → C/C=C(\N=O)c1ccncc1: 78 ± 1
Nc1ccc(C2=NOCC2)cc1 → C/C=C(\N=O)c1ccc(N)cc1: 80 ± 1
N#Cc1ccc(C2=NOCC2)cc1 → C/C=C(\N=O)c1ccc(C#N)cc1: 78 ± 1
C=C(C)C1=NOCC1 → C=C(C)/C(=C/C)N=O: 79 ± 1
FC(F)(F)C1=NOCC1 → C/C=C(\N=O)C(F)(F)F: 77 ± 1
Fc1ccc(C2=NOCC2)cc1 → C/C=C(\N=O)c1ccc(F)cc1: 79 ± 1
COCC1=NOCC1 → C/C=C(/COC)N=O: 79 ± 1
CCC1=NOCC1 → C/C=C(/CC)N=O: 81 ± 1
N#CC1=NOCC1 → C/C=C(/C#N)N=O: 76 ± 1
COC1=NOCC1 → C/C=C(\N=O)OC: 84 ± 1
NC(=O)C1=NOCC1 → C/C=C(\N=O)C(N)=O: 75 ± 1
CP(C)C1=NOCC1 → C/C=C(\N=O)P(C)C: 80 ± 1
C1CC(C2=NOCC2)C1 → C/C=C(\N=O)C1CCC1: 80 ± 1
C1CC(C2CO2)=NO1 → C/C=C(\N=O)C1CO1: 79 ± 1
C[Si](C)(C)C1=NOCC1 → C/C=C(\N=O)[Si](C)(C)C: 80 ± 1
c1ccc(CC2=NOCC2)cc1 → C/C=C(/Cc1ccccc1)N=O: 80 ± 1
NCC1=NOCC1 → C/C=C(/CN)N=O: 82 ± 1
OCC1=NOCC1 → C/C=C(/CO)N=O: 79 ± 1
OB(O)C1=NOCC1 → C/C=C(\N=O)B(O)O: 76 ± 1
ClCC1=NOCC1 → C/C=C(/CCl)N=O: 79 ± 1
CC1=NOCC1 → C/C=C(/C)N=O: 81 ± 1
FC1=NOCC1 → C/C=C(/F)N=O: 81 ± 1
Cc1ccc(C2=NOCC2)cc1 → C/C=C(\N=O)c1ccc(C)cc1: 79 ± 1
NC1=NOCC1 → C/C=C(/N)N=O: 84 ± 1
CN(C)C1=NOCC1 → C/C=C(\N=O)N(C)C: 84 ± 1
COC(=O)C1=NOCC1 → C/C=C(\N=O)C(=O)OC: 75 ± 1
CC(=O)C1=NOCC1 → C/C=C(\N=O)C(C)=O: 75 ± 1
O=C(O)CC1=NOCC1 → C/C=C(/CC(=O)O)N=O: 79 ± 1
COc1ccc(C2=NOCC2)cc1 → C/C=C(\N=O)c1ccc(OC)cc1: 80 ± 1
c1csc(C2=NOCC2)c1 → C/C=C(\N=O)c1cccs1: 79 ± 1
N#CCC1=NOCC1 → C/C=C(/CC#N)N=O: 79 ± 1
ClC1=NOCC1 → C/C=C(/Cl)N=O: 80 ± 1
C=CCC1=NOCC1 → C=CC/C(=C/C)N=O: 81 ± 1
FCC1=NOCC1 → C/C=C(/CF)N=O: 78 ± 1
CC(=O)OC1=NOCC1 → C/C=C(\N=O)OC(C)=O: 80 ± 1
[SiH3]C1=NOCC1 → C/C=C(/[SiH3])N=O: 79 ± 1
c1coc(C2=NOCC2)c1 → C/C=C(\N=O)c1ccco1: 79 ± 1
FC(F)(F)OC1=NOCC1 → C/C=C(\N=O)OC(F)(F)F: 81 ± 1
Clc1ccc(C2=NOCC2)cc1 → C/C=C(\N=O)c1ccc(Cl)cc1: 79 ± 1